Isomers, calculated energies in kJ/mol (gas phase, electronic energies; best shapes found; from a machine-learned potential)

| isomer | energy |
|---|---|
| C=C1[SiH2]CC(C)(C)S1 | 0 |
| C=C1[SiH2]CC(C)CS1 | 5 ± 2 |
| C[C@]12C[SiH2][C@](C)(C1)S2 | 14 ± 2 |
| CC(=S)[SiH2]C=C(C)C | 67 ± 2 |
| C=C(C)C[SiH2]C(C)=S | 72 ± 2 |
| C=C(C)C[SiH2]C(=C)S | 74 ± 2 |

| isomer | energy |
|---|---|
| CCC(=O)C(=S)SC | 0 |
| C/C=C(\O)C(=S)SC | 46 ± 2 |
| CCC1(SC)SC1=O | 49 ± 2 |
| C/C=C(/[O-])C(=[SH+])SC | 209 ± 9 |
| C=[S+]/C([S-])=C(\O)CC | 218 ± 9 |

| isomer | energy |
|---|---|
| C=C/C=C\C(=O)SC | 0 |
| C1=CC2(CS2)OCC1 | 29 ± 2 |
| CSC1C=CC=CO1 | 35 ± 2 |
| CSC1=CC=CCO1 | 35 ± 2 |
| CS[C@]12C[C@H]1C=CO2 | 86 ± 2 |

| isomer | energy |
|---|---|
| CCSCCNC(=O)O | 0 |
| CCSC(=O)NCCO | 51 ± 3 |
| CCS/C(O)=N\CCO | 118 ± 3 |
| CCSC1(O)NCCO1 | 119 ± 3 |

| isomer | energy |
|---|---|
| C=CC1=[O+]CC=C1[S-] | 0 |
| S=C1C2=CCC1CO2 | 216 ± 9 |
| [S-]C1=C2CCC1C=[O+]2 | 227 ± 9 |
| [S-][C@H]1C2=[O+]C[C@@H]1C=C2 | 227 ± 9 |
| C1OC2=C3S[C@H]2C[C@H]13 | 232 ± 9 |
| SC1=C2C=CC1CO2 | 255 ± 9 |

| isomer | energy |
|---|---|
| C[C@@H]1C[C@@H](F)CN1 | 0 |
| C[C@H]1NCC[C@@H]1F | 2 ± 2 |
| C=CC(F)CCN | 59 ± 2 |
| CC1[NH2+]CC[C-]1F | 301 ± 2 |

| isomer | energy |
|---|---|
| F[C@H]1C[C@@H](Br)SCN1 | 0 |
| CC(Br)SC/N=C\F | 52 ± 2 |
| CC(Br)SC/N=C/F | 55 ± 2 |
| C=N[C@@H](F)C[C@H](S)Br | 66 ± 2 |
| FC(/C=C/Br)NCS | 88 ± 2 |
| FC1C[CH-][S+](Br)CN1 | 91 ± 2 |
| F[C@H]1C[C@@H](Br)S[CH-][NH2+]1 | 216 ± 2 |
| F[C@H]1[CH-][C@@H](Br)SC[NH2+]1 | 297 ± 3 |

| isomer | energy |
|---|---|
| C=C=N/C(C)=C/C | 0 |
| C=C(C)N=C=CC | 5 ± 2 |
| C#C/N=C(/C)CC | 35 ± 2 |
| C=C=NC1(C)CC1 | 37 ± 2 |
| C#CNC(=C)CC | 64 ± 2 |

| isomer | energy |
|---|---|
| CCN1C(=S)[C@H](C)CC[C@H]1Br | 0 |
| CCSC1=N[C@H](Br)CC[C@H]1C | 18 ± 3 |
| CCSC(/N=C/Br)=C(\C)CC | 117 ± 3 |

| isomer | energy |
|---|---|
| C#C/C(N)=C\C=N\C=C | 0 |
| C#CC(=N)/C=C/NC=C | 4 ± 3 |
| C#CC(=N)C/C=N/C=C | 25 ± 3 |
| C=C=C(N)C=C=NC=C | 61 ± 3 |
| C#CC(N)/C=C/N=C=C | 92 ± 3 |